Computed reactions and barriers (gas phase, electronic energies; reactants and products apart; from a machine-learned potential)

C=CC([NH2:1])=[O:2] → C=CC(=[NH:1])[OH:2] ([1,3] hydrogen shift): broken N1–H3; formed O2–H3; activation energy 45.2 ± 0.3 kcal/mol   ΔE 10.5 ± 0.3 kcal/mol

NC(C=[CH2:1])=[O:2] → NC1=C[CH2:1][O:2]1 (ring closure (ring of 4)): formed C1–O2; activation energy 60.8 ± 0.4 kcal/mol   ΔE 39.0 ± 0.3 kcal/mol

O=[C:2](C=[CH2:1])[NH2:3] → O=[C:2]=C[CH2:1][NH2:3] ([1,3] shift of a group): broken C2–N3; formed C1–N3; activation energy 65.5 ± 0.3 kcal/mol   ΔE 23.4 ± 0.4 kcal/mol

C=[CH:1]C(N)=[O:2] → C=[C:1]=C(N)[OH:2] ([1,3] hydrogen shift): broken C1–H3; formed O2–H3; activation energy 69.2 ± 0.4 kcal/mol   ΔE 40.6 ± 0.3 kcal/mol

O=C([CH:1]=[CH2:2])[NH2:3] → O=C1[CH:1]([CH3:2])[NH:3]1 (rearrangement): broken N3–H4; formed C1–N3, C2–H4; activation energy 79.9 ± 0.4 kcal/mol   ΔE 32.5 ± 0.4 kcal/mol

C=[CH:1][C:2](=O)[NH2:3] → C=[CH2:1].O=[C:2]=[NH:3] (loss of ethylene): broken C1–C2, N3–H4; formed C1–H4; activation energy 80.7 ± 0.4 kcal/mol   ΔE 18.1 ± 0.4 kcal/mol


C[N+](=[CH2:3])[O-:4].[CH2:1]=[CH2:2] → CN1[CH2:3][CH2:2][CH2:1][O:4]1 ([3+2] cycloaddition): formed C1–O4, C2–C3; activation energy 12.7 ± 0.5 kcal/mol   ΔE -31.8 ± 0.4 kcal/mol


CO/[CH:4]=C/C=[CH2:3].COC[CH:1]=[CH2:2] → COC[C@H:1]1[CH2:2][CH2:3]C=C[C@@H:4]1OC ([4+2] cycloaddition): formed C1–C4, C2–C3; activation energy 25.2 ± 0.4 kcal/mol   ΔE -39.8 ± 0.4 kcal/mol

C=[CH:3]/C=[CH:4]/OC.COC[CH:1]=[CH2:2] → C=[C:3]=C[C@H:4](OC)[C@@H:1](COC)[CH3:2] (addition): broken C3–H5; formed C1–C4, C2–H5; activation energy 48.9 ± 0.4 kcal/mol   ΔE -10.2 ± 0.4 kcal/mol


C([CH:1](Cc1cccs1)[CH2:2][NH2:3])=[O:4] → C(=[CH:1]\Cc1cccs1)/[OH:4].[CH2:2]=[NH:3] (fragmentation): broken C1–C2, N3–H5; formed O4–H5; activation energy 44.1 ± 0.8 kcal/mol   ΔE 31.8 ± 0.8 kcal/mol

O=CC(C[NH2:1])C[c:2]1scc[cH:3]1 → O=C[C@@H]1C[NH:1][C@@:2]2(C1)SC=C[CH2:3]2 (rearrangement): broken N1–H4; formed N1–C2, C3–H4; activation energy 65.7 ± 0.8 kcal/mol   ΔE 6.9 ± 0.8 kcal/mol

NC[CH:1](C=[O:4])C[c:2]1scc[cH:3]1 → NC[C:1]1=C[O:4][C:2]2(C1)SC=C[CH2:3]2 (rearrangement): broken C1–H5; formed C2–O4, C3–H5; activation energy 71.8 ± 0.8 kcal/mol   ΔE 17.5 ± 0.8 kcal/mol

NCC(C[c:1]1cc[cH:2]s1)[CH:3]=O → NC[C@@H]1C[C@@:1]2(C=C[CH2:2]S2)[C:3]1=O (rearrangement): broken C3–H4; formed C1–C3, C2–H4; activation energy 75.5 ± 0.8 kcal/mol   ΔE 18.1 ± 0.8 kcal/mol

N[CH2:1]C(C=O)C[c:2]1cc[cH:3]s1 → N[C@@H:1]1[C@@H](C=O)C[C@@:2]12C=C[CH2:3]S2 (rearrangement): broken C1–H4; formed C1–C2, C3–H4; activation energy 79.0 ± 0.8 kcal/mol   ΔE 19.3 ± 0.8 kcal/mol